Calculated relative energies of isomers, kcal/mol (gas phase, no zero-point energy; best shapes found)

isomer,energy
C=C(N)C(=C)NOC,0.0
CONC1=C(N)CC1,8.2 ± 0.6
C=C([N-]OC)C(C)=[NH2+],21.4 ± 2.1

isomer,energy
C[C@]1(F)C[C@@](C)(N)C(=S)C1=S,0.0
CC(=N)C(=S)C(=S)C(C)(C)F,10.9 ± 0.8
CC(=N)CC(C)(F)C1=C(S)S1,41.2 ± 0.8

isomer,energy
CSC(=N)N=C=S,0.0
CC(=N)SSC#N,2.1 ± 0.5
N=C1CC(S)=NS1,3.6 ± 0.5
CC(=N)SN=C=S,7.7 ± 0.5
CC(=S)NSC#N,10.3 ± 0.5

isomer,energy
NCC(N)=C=O,0.0
NC1(N)C=C1O,28.5 ± 0.4
N/C=C(/N)[C]O,28.7 ± 0.4
NC1=C(O)C1N,31.2 ± 0.4

isomer,energy
CC(=O)C(C)=C=C(Cl)OC=O,0.0
C=C(O)C(C)=C=C(Cl)OC=O,8.3 ± 0.8
C=C(O)C(C)(C#CCl)OC=O,18.5 ± 0.8

isomer,energy
O=C(O)NC(=O)NCCO,0.0
O=C(O)N/C(O)=N\CCO,20.3 ± 0.7
O=C(/N=C(\[O-])O)[NH2+]CCO,22.6 ± 0.7

isomer,energy
CC(=O)COC(=O)C=O,0.0
CC1(O)COC(=C=O)O1,36.9 ± 0.4
CC(=O)COC(O)=C=O,38.9 ± 0.4
C=C(O)COC(O)=C=O,48.6 ± 0.4

isomer,energy
NC(=O)NCl,0.0
N/C(O)=N\Cl,6.1 ± 0.3
N=C(O)NCl,18.3 ± 0.3
[NH3+]/C([O-])=N/Cl,27.5 ± 0.4

isomer,energy
CSNC(=O)NC(=O)O,0.0
CSN/C(O)=N\C(=O)O,14.0 ± 0.6
CS/N=C(/O)NC(=O)O,19.2 ± 0.6

isomer,energy
CS(=O)CC(F)(F)F,0.0
CS(=O)C(F)(F)CF,17.7 ± 0.6
[CH2-][S+](C)OC(F)(F)F,20.3 ± 0.6
C[S+](O)[CH-]C(F)(F)F,22.8 ± 0.6
[CH2-][S+](O)CC(F)(F)F,28.0 ± 0.6